Isomers, calculated energies in kcal/mol (electronic energies, gas phase; best shapes found; ±0.6 kcal/mol)

CC(C)(C)/[S+]=C\CBr < CC(C)(C)[S+]1CC1Br < CSC(Br)C[C+](C)C
0.0, 2.5, 16.2

COC[NH+]1C=COC1=O < O=C1COCN1CC=[OH+] < COCN(C#[O+])CC=O
0.0, 0.7, 4.1

O=CO/C(=C/NS)CO < O=COC(/C=[NH+]/[S-])CO < OC1OC/C(=C\NS)O1
0.0, 1.1, 6.1

C=CP(=N)(O)C=O < C=C/P(=C\[O-])=[NH+]/O < C=C[PH]1(C=O)NO1 < C/C=P(/C=O)=[NH+]\[O-]
0.0, 54.6, 73.0, 84.3

C=C(Cl)C(C)CBr < C=C(Cl)C(Br)CC < CC/C=C(/Cl)CBr
0.0, 0.2, 1.7

OC(Cl)CC(=S)CCCl < OC(Cl)C/C(S)=C/CCl < OC(Cl)/C=C(\S)CCCl
0.0, 2.6, 4.0